Loss of methanethiol: 5 computed examples (electronic energies, gas phase; products apart; closed-shell steps only)

barrier, reaction energy in kJ/mol
CSC(C)(F)S → CC(F)=S.CS: 166 ± 2, +61 ± 2
CSC(C)(C)C(C)C → CC(C)=C(C)C.CS: 267 ± 2, +88 ± 3
CSC(C)(C)C(C)C → C=C(C)C(C)C.CS: 275 ± 3, +90 ± 2
CSC(C)(F)S → C=C(F)S.CS: 303 ± 9, +114 ± 2
CCC(N)(CS)CCS → CCC(=N)CCS.CS: 374 ± 9, +62 ± 3